Calculated reaction energies (gas phase, no zero-point energy; reactants and products apart; closed-shell steps only)

product, reaction energy (kcal/mol)

Reactions of N#CN=C=NC1OCCO1
N#CN(C#N)C1OCCO1	0.3 ± 0.7  ([1,3] shift of a group)
N#C/N=C1/N=COCCO1	-10.7 ± 0.7  ([1,3] shift of a group)
N#C/N=C/N=C\OCC=O	1.4 ± 0.7
N#C/N=C\N=C/OCC=O	0.3 ± 0.7
N#CN(C#N)CCOC=O	-11.3 ± 0.7
N=C1N=C1N=C1OCCO1	20.2 ± 0.7
CC=O.N#CN=C=NC=O	8.0 ± 0.7  (loss of acetaldehyde)


Reactions of C=CCO/C=C/[Si](C)(C)C
C=CCC(C=O)[Si](C)(C)C	-16.5 ± 0.7  ([3,3] sigmatropic shift)
C=C[CH-]/[O+]=C\C[Si](C)(C)C	38.9 ± 0.7  ([1,4] hydrogen shift)
C[Si](C)(C)[C@@H]1C[C@H]2CO[C@H]21	10.8 ± 0.7
C=C[C@@H]1C[C@@H]([Si](C)(C)C)O1	7.4 ± 0.7


Reactions of C1=C[C@@H]([C@H]2CO2)CO1
O=CCC1C=CCO1	-20.6 ± 0.3
OC/C=C1/C=COC1	-15.2 ± 0.3
C/C(=C\C=O)C1CO1	-3.5 ± 0.3
O=C/C=C\CC1CO1	0.2 ± 0.3


Reactions of C=CB(C)C(O)CC
C=CB(CC)C(C)O	3.6 ± 0.6
C=CB(C)C=O.CC	17.5 ± 0.6  (loss of ethane)


Reactions of C=C=C(C)C=C
C#C/C(C)=C\C	-0.5 ± 0.2  ([1,5] hydrogen shift)
CC1=CCC=C1	-30.7 ± 0.2
C#C.CC#CC	39.4 ± 0.2  (loss of acetylene)
C=C1C/C1=C\C	16.4 ± 0.2


Reactions of C=C(Br)CO/C=C/c1ccccc1
C=C(Br)CC(C=O)c1ccccc1	-17.5 ± 0.9  ([3,3] sigmatropic shift)
BrC1=COCC(c2ccccc2)C1	-20.5 ± 0.9
Br.C=C=CO/C=C/c1ccccc1	33.4 ± 0.9  (loss of hydrogen bromide)
C=C(Br)[C@@H]1O[C@H]1/C=C1/C=CC=CC1	33.2 ± 0.9


Reactions of C=C([SiH3])CO/C=C/C(F)(F)F
C=C([SiH3])CC(C=O)C(F)(F)F	-14.2 ± 0.8  ([3,3] sigmatropic shift)
C=C(C)[SiH3].O=C=CC(F)(F)F	7.7 ± 0.8
C=C1COCC(C(F)(F)F)[SiH2]1	-22.3 ± 0.8
C=C1COC(CC(F)(F)F)[SiH2]1	-16.8 ± 0.8


Reactions of BCC(=O)CF.C=NC1=CON1
BC[C@@]1(CF)OCN=C2NO[C@@H]21	-27.4 ± 0.8  ([4+2] cycloaddition)


Reactions of C=C(S)SC(C)CF
C=C([S-])[SH+]C(C)CF	31.8 ± 0.6  ([1,3] hydrogen shift)
C=CCF.CC(=S)S	16.6 ± 0.6
C/C=C/F.CC(=S)S	14.1 ± 0.6
C/C=C\F.CC(=S)S	13.5 ± 0.6
CC(=S)SC(C)CF	-11.7 ± 0.6  ([1,3] hydrogen shift)
CC(CF)CC(=S)S	-9.5 ± 0.6  ([1,3] shift of a group)
C=C(S)S.C=CCF	26.5 ± 0.6


Reactions of C=CCO/C=C/C1CC1
C=CCC(C=O)C1CC1	-17.9 ± 0.4  ([3,3] sigmatropic shift)
C=CC.O=C=CC1CC1	4.5 ± 0.4  (loss of propene)
C=CCOC1C=CCC1	-21.1 ± 0.4  ([1,3] shift of a group)
C=C/C=C\COCC=C	-4.4 ± 0.4
C=CC/C=C/OCC=C	-5.6 ± 0.4
C1=COCC(C2CC2)C1	-24.2 ± 0.4
C1=CC(CC2CC2)OC1	-17.8 ± 0.4


Reactions of ON1CCC1Cl
Cl.ON1C=CC1	28.0 ± 0.4  (loss of hydrogen chloride)
ClC1=NCC1.O	-20.6 ± 0.4  (loss of water)
ClC1CC=N1.O	-16.6 ± 0.4  (loss of water)
CCC(Cl)N=O	-0.1 ± 0.4


Reactions of C/C=C\C(=O)C=O
C=C/C=C(\O)C=O	-3.2 ± 0.3  ([1,5] hydrogen shift)
C/C=C\[C]O.[C-]#[O+]	51.5 ± 0.3  (loss of carbon monoxide)